Lowest calculated barriers found (electronic energies, gas phase; reactants and products apart; closed-shell steps only)

reactant: C=C=C1C=CSC1
product: C=C1C/C1=C\C=S
barrier: 58 ± 1 kcal/mol
reaction energy: 29 ± 1 kcal/mol

reactant: C=C=C1C=CSC1
product: C=C=C1CC1C=S
barrier: 71 ± 2 kcal/mol
reaction energy: 35 ± 1 kcal/mol

reactant: C=C=C1C=CSC1
product: C1S[C@@H]2CC3=C1[C@@H]32
barrier: 78 ± 1 kcal/mol
reaction energy: 62 ± 1 kcal/mol

* * *

reactant: C=C(C)C/N=N\C#N
product: C=C(C)CC#N.N#N
barrier: 23 ± 1 kcal/mol
reaction energy: -72 ± 1 kcal/mol

reactant: C=C(C)C/N=N\C#N
product: CC12CN=C=NN1C2
barrier: 53 ± 1 kcal/mol
reaction energy: 30 ± 1 kcal/mol

* * *

reactant: C=NOC(F)/C(=C/C)CO
product: CC(CN=O)/C(=C/F)CO
barrier: 43 ± 1 kcal/mol
reaction energy: 13 ± 1 kcal/mol

reactant: C=NOC(F)/C(=C/C)CO
product: C[C@@H]1/C(=C\O)[C@H](F)ON1C
barrier: 55 ± 1 kcal/mol
reaction energy: -7 ± 1 kcal/mol

reactant: C=NOC(F)/C(=C/C)CO
product: C#N.C/C=C(\CO)C(O)F
barrier: 58 ± 1 kcal/mol
reaction energy: -26 ± 1 kcal/mol

reactant: C=NOC(F)/C(=C/C)CO
product: C/C=C1\COCNOC1F
barrier: 64 ± 1 kcal/mol
reaction energy: 2 ± 1 kcal/mol

reactant: C=NOC(F)/C(=C/C)CO
product: C=NO[C@@H](F)[C@]1(CC)CO1
barrier: 77 ± 1 kcal/mol
reaction energy: 10 ± 1 kcal/mol

* * *

reactant: C[C@@]1(O)N[C@@H]1S.[SiH3][C@@H]1C[C@@H]1S
product: C[C@H](O)[C@@H](S)N[SiH2][C@@H]1C[C@@H]1S
barrier: 51 ± 1 kcal/mol
reaction energy: -51 ± 1 kcal/mol

reactant: C[C@@]1(O)N[C@@H]1S.[SiH3][C@@H]1C[C@@H]1S
product: C[C@](O)(CS)N[SiH2][C@@H]1C[C@@H]1S
barrier: 57 ± 1 kcal/mol
reaction energy: -59 ± 1 kcal/mol

* * *

reactant: CCC(OC)=C(C)C
product: CCC(=O)C(C)(C)C
barrier: 74 ± 1 kcal/mol
reaction energy: -25 ± 1 kcal/mol

* * *

reactant: C1=NCPC1.C=NCCF
product: CN(CCF)C1CPC=N1
barrier: 28 ± 1 kcal/mol
reaction energy: -13 ± 1 kcal/mol

reactant: C1=NCPC1.C=NCCF
product: FC/C=N/CC1CPCN1
barrier: 34 ± 1 kcal/mol
reaction energy: -17 ± 1 kcal/mol

reactant: C1=NCPC1.C=NCCF
product: FCCNCC1CPC=N1
barrier: 37 ± 1 kcal/mol
reaction energy: -19 ± 1 kcal/mol

reactant: C1=NCPC1.C=NCCF
product: C1=CPCN1.C=NCCF
barrier: 44 ± 1 kcal/mol
reaction energy: 4 ± 1 kcal/mol

* * *

reactant: CON1CC=COC1=S
product: C=O.SC1=NCC=CO1
barrier: 36 ± 1 kcal/mol
reaction energy: -18 ± 1 kcal/mol

reactant: CON1CC=COC1=S
product: C=CC=O.CON=C=S
barrier: 56 ± 1 kcal/mol
reaction energy: 25 ± 1 kcal/mol

reactant: CON1CC=COC1=S
product: CO/N=C/C=C\OC=S
barrier: 73 ± 1 kcal/mol
reaction energy: 7 ± 1 kcal/mol

* * *

reactant: N#C[C@@H]1C[C@H]1CNN
product: C/C(=C/C#N)CNN
barrier: 65 ± 2 kcal/mol
reaction energy: -10 ± 1 kcal/mol

reactant: N#C[C@@H]1C[C@H]1CNN
product: N.N#C[C@@H]1C[C@H]1C=N
barrier: 70 ± 1 kcal/mol
reaction energy: -14 ± 1 kcal/mol

* * *

reactant: CC(F)=S.CCOc1ncon1
product: CCOC1=N[C@@H]2ON1S[C@]2(C)F
barrier: 31 ± 1 kcal/mol
reaction energy: 12 ± 1 kcal/mol

reactant: CC(F)=S.CCOc1ncon1
product: C=C(F)SN1CON=C1OCC
barrier: 56 ± 1 kcal/mol
reaction energy: 29 ± 1 kcal/mol

reactant: CC(F)=S.CCOc1ncon1
product: CCOc1noc(C(C)=S)n1.F
barrier: 64 ± 1 kcal/mol
reaction energy: -8 ± 1 kcal/mol

* * *

reactant: CC[Si@@]1([C@H](C)OC)C[C@H]1[SiH3]
product: C=C([SiH3])[Si@@H](CC)[C@H](C)OC
barrier: 63 ± 1 kcal/mol
reaction energy: -6 ± 1 kcal/mol

reactant: CC[Si@@]1([C@H](C)OC)C[C@H]1[SiH3]
product: CC/[Si](=C(\C)OC)C(C)[SiH3]
barrier: 75 ± 2 kcal/mol
reaction energy: 14 ± 1 kcal/mol

* * *

reactant: C#CN(C=O)N=C
product: C#N.C=C=NC=O
barrier: 37 ± 1 kcal/mol
reaction energy: -19 ± 1 kcal/mol

reactant: C#CN(C=O)N=C
product: C#C/N=C/O.C#N
barrier: 49 ± 1 kcal/mol
reaction energy: -8 ± 1 kcal/mol

reactant: C#CN(C=O)N=C
product: C#C/N=C\O.C#N
barrier: 55 ± 1 kcal/mol
reaction energy: -9 ± 1 kcal/mol

* * *

reactant: CCC=C=C=S
product: C/C=C/C#CS
barrier: 56 ± 1 kcal/mol
reaction energy: 1 ± 1 kcal/mol

reactant: CCC=C=C=S
product: C#CC=S.C=C
barrier: 61 ± 1 kcal/mol
reaction energy: 32 ± 1 kcal/mol

reactant: CCC=C=C=S
product: C/C=C/C=C=S
barrier: 65 ± 1 kcal/mol
reaction energy: -12 ± 1 kcal/mol

reactant: CCC=C=C=S
product: SC#CC1CC1
barrier: 76 ± 1 kcal/mol
reaction energy: 11 ± 1 kcal/mol

reactant: CCC=C=C=S
product: CCC#CC=S
barrier: 79 ± 1 kcal/mol
reaction energy: 1 ± 1 kcal/mol